Calculated reactions, lowest barriers found (electronic energies, gas phase; relative to separate molecules; products apart, ions in contact; machine-learned potential, ±3 kJ/mol)

From C#CC(CC)(CC)N=N
1. C=C=C(CC)CC.N#N; barrier 34 kJ/mol, ΔE = -237 kJ/mol  (loss of nitrogen)
2. C#C/C(CC)=N\N.C=C; barrier 232 kJ/mol, ΔE = 66 kJ/mol  (loss of ethylene)
From N=CCOCC=O
1. NC1COC=CO1; barrier 143 kJ/mol, ΔE = -48 kJ/mol
2. OC1COC=CN1; barrier 146 kJ/mol, ΔE = -63 kJ/mol
3. C=CN.O=CC=O; barrier 180 kJ/mol, ΔE = 32 kJ/mol
4. N/C=C/OCC=O; barrier 278 kJ/mol, ΔE = 4 kJ/mol  ([1,3] hydrogen shift)
5. NC1COCC1=O; barrier 280 kJ/mol, ΔE = -86 kJ/mol
6. N=CCO/C=C/O; barrier 296 kJ/mol, ΔE = 36 kJ/mol  ([1,3] hydrogen shift)
From O=C1C/C1=C/F.SC1CCCP1
1. F/C=C1/C[C@@H]1OP1CCC[C@@H]1S; barrier 179 kJ/mol, ΔE = -147 kJ/mol  (addition)
2. OC1=C([C@@H](F)[C@@H]2CC[C@H](S)P2)C1; barrier 260 kJ/mol, ΔE = -63 kJ/mol  (addition)
3. O=C1C[C@@H]1[C@H](F)P1CCC[C@H]1S; barrier 267 kJ/mol, ΔE = -151 kJ/mol  (addition)
4. OC1=C([C@@H](F)[C@H]2CP[C@@H](S)C2)C1; barrier 277 kJ/mol, ΔE = -64 kJ/mol  (addition)
From CC(C)(C)[S+]=C=NCCCl
1. C=C(C)C.[S+]#CNCCCl; barrier 122 kJ/mol, ΔE = 83 kJ/mol
2. CC(C)C[S+]=C=NCCCl; barrier 150 kJ/mol, ΔE = 22 kJ/mol
3. CC(Cl)N=C=[S+]C(C)(C)C; barrier 218 kJ/mol, ΔE = 15 kJ/mol
4. C=CCl.CC(C)(C)[S+]=C=N; barrier 234 kJ/mol, ΔE = 95 kJ/mol
5. C=CCl.CC(C)(C)[SH+]C#N; barrier 248 kJ/mol, ΔE = 188 kJ/mol
6. CC1(C)C[S+]1/C=N/CCCl; barrier 271 kJ/mol, ΔE = 55 kJ/mol